Calculated reaction path (gas phase, no zero-point energy; ±1.9 kJ/mol)

OC1N(O)C1(O)O → O.O=C/C(O)=N/O (loss of water)

12
reactant, positions in Å
O 1.557 0.243 -1.527
C 0.407 0.480 -0.827
N 0.477 0.423 0.667
O -0.413 1.424 1.202
C -0.332 -0.560 -0.102
O 0.199 -1.815 -0.171
O -1.684 -0.535 0.081
H 1.846 -0.651 -1.316
H -0.157 1.325 -1.200
H -0.042 1.574 2.075
H -0.056 -2.293 0.624
H -1.861 0.229 0.649

12
transition state, 151 kJ/mol above the reactant
O 1.510 -0.061 -1.599
C 0.452 0.498 -1.216
N 0.346 0.417 0.948
O -0.703 0.796 1.867
C -0.272 -0.189 -0.130
O 0.386 -1.652 -0.324
O -1.608 -0.250 -0.206
H 1.240 -1.101 -1.020
H 0.148 1.480 -1.559
H -0.403 1.649 2.187
H 0.767 -1.811 0.551
H -1.923 0.068 0.657

12
product, -87 kJ/mol relative to the reactant
O 0.683 -0.173 -1.926
C -0.223 0.542 -1.586
N -0.239 -0.133 0.721
O -0.857 0.165 1.940
C -0.703 0.650 -0.178
O 2.213 -1.917 0.257
O -1.625 1.600 0.011
H 2.373 -1.814 -0.683
H -0.776 1.179 -2.290
H -0.456 -0.458 2.552
H 1.423 -1.383 0.392
H -1.875 1.589 0.945

Changing bonds at start, saddle and product (Å; atoms numbered as listed): O1-H8 0.96, 1.22, 2.66; C2-N3 1.50, 2.17, 2.40; C5-O6 1.36, 1.62, 3.91; O6-H8 2.32, 1.23, 0.96


C=CC(C)(C)C/C=C/C → C=CC(C)CC=C(C)C ([3,3] sigmatropic shift)

25
reactant, positions in Å
C 1.823 -1.888 -0.996
C 1.234 -0.873 -0.367
C 0.511 0.286 -1.004
C 1.213 1.583 -0.586
C 0.501 0.194 -2.524
C -0.956 0.297 -0.515
C -1.138 0.465 0.963
C -1.627 -0.478 1.770
C -1.814 -0.322 3.245
H 2.323 -2.667 -0.439
H 1.828 -1.976 -2.074
H 1.262 -0.848 0.717
H 0.645 2.450 -0.927
H 1.318 1.648 0.497
H 2.210 1.630 -1.023
H 1.516 0.175 -2.923
H -0.010 1.060 -2.945
H -0.016 -0.704 -2.864
H -1.435 -0.631 -0.834
H -1.463 1.118 -1.034
H -0.853 1.419 1.394
H -1.915 -1.432 1.337
H -1.229 -1.063 3.792
H -1.506 0.668 3.577
H -2.857 -0.469 3.526

25
transition state, 189 kJ/mol above the reactant
C 0.907 -1.360 0.333
C 1.301 -0.073 0.015
C 0.788 0.692 -1.031
C 1.265 2.114 -1.176
C 0.373 0.051 -2.328
C -1.286 0.957 -0.187
C -1.282 0.320 1.042
C -1.156 -1.059 1.161
C -1.108 -1.732 2.503
H 1.340 -1.846 1.196
H 0.527 -2.024 -0.430
H 1.795 0.485 0.806
H 0.516 2.734 -1.669
H 1.492 2.554 -0.206
H 2.171 2.153 -1.788
H 1.248 -0.065 -2.973
H -0.344 0.673 -2.863
H -0.071 -0.933 -2.187
H -1.660 0.420 -1.048
H -1.351 2.035 -0.239
H -1.064 0.916 1.924
H -1.535 -1.657 0.341
H -0.606 -2.696 2.451
H -0.578 -1.111 3.225
H -2.114 -1.907 2.889

25
product, -3 kJ/mol relative to the reactant
C 0.557 -0.714 0.810
C 1.096 0.438 0.016
C 1.298 0.459 -1.307
C 1.817 1.689 -1.992
C 1.025 -0.699 -2.221
C -2.122 1.536 1.212
C -1.413 0.529 1.719
C -0.976 -0.684 0.957
C -1.466 -1.954 1.644
H 0.998 -0.706 1.811
H 0.841 -1.665 0.358
H 1.301 1.348 0.567
H 1.108 2.040 -2.745
H 1.997 2.495 -1.285
H 2.751 1.473 -2.516
H 1.934 -0.986 -2.753
H 0.295 -0.412 -2.980
H 0.643 -1.573 -1.701
H -2.431 1.533 0.174
H -2.406 2.387 1.814
H -1.113 0.564 2.763
H -1.404 -0.629 -0.048
H -1.162 -2.839 1.085
H -1.048 -2.032 2.649
H -2.552 -1.958 1.732

Bond lengths, start to saddle to product (Å; atoms in order): C3-C6 1.55, 2.25, 4.38; C1-C8 4.64, 2.24, 1.54